Computed barriers for different R in [R]COP(=O)(O)OC ([1,3] hydrogen shift) (gas phase, electronic energies; lowest routes found; from a machine-learned potential, ±0.03 eV)

R = chloro: COP(=O)(O)OCCl → C[OH+]P(=O)([O-])OCCl

barrier, reaction energy (eV)
trimethylsilyl: 1.86, 1.31
trifluoromethyl: 1.90, 1.27
cyanomethyl: 1.93, 1.21
chloro: 1.93, 1.25
mercapto: 1.94, 1.28
H: 1.96, 1.33
cyclopropyl: 1.97, 1.27